Computed reactant, transition state and product (gas phase, electronic energies; from a machine-learned potential, ±1.3 kcal/mol)

N=C1OOC1CF → N=C=O.O=CCF (retro-[2+2] cycloaddition)

Reactant (Å):
N -0.689 -1.819 1.028
C 0.094 -0.864 0.866
O 0.818 -0.274 1.883
O 1.424 0.685 0.905
C 0.643 0.088 -0.152
C -0.341 1.078 -0.731
F -1.087 0.414 -1.686
H -1.122 -2.096 0.154
H 1.271 -0.357 -0.924
H 0.184 1.904 -1.207
H -1.010 1.455 0.039

Transition state (Å), 22 kcal/mol above it:
N -0.540 -1.902 0.814
C 0.134 -0.817 0.890
O 0.487 -0.409 2.056
O 1.532 0.788 0.823
C 0.739 0.148 -0.115
C -0.306 1.067 -0.726
F -1.182 0.283 -1.464
H -1.275 -1.929 0.114
H 1.311 -0.381 -0.880
H 0.151 1.791 -1.397
H -0.863 1.576 0.057

Product (Å), at -75 kcal/mol:
N -0.491 -1.012 1.279
C -0.857 -1.492 2.334
O -1.076 -1.907 3.399
O 2.322 1.154 -0.838
C 1.337 0.479 -0.987
C -0.039 1.097 -1.064
F -0.984 0.114 -1.326
H -1.047 -1.005 0.440
H 1.375 -0.618 -1.078
H -0.073 1.831 -1.867
H -0.280 1.571 -0.114

Changing bonds at start, saddle and product (Å; atoms numbered as listed): C2-C5 1.50, 1.52, 4.44; O3-O4 1.50, 2.01, 6.23